Substituent effects on [R]C=CC=C with silane (addition), computed (electronic energies, gas phase; relative to separate molecules; lowest routes found; ±2 kJ/mol)

R = amino: C=C/C=C/N.[SiH4] → C/C=C\C(N)[SiH3]

barrier, reaction energy (kJ/mol)
- amino  133  -82
- ethynyl  136  -104
- 2-furyl  138  -95
- phenoxy  138  -97
- propargyl  139  -110
- fluoro  142  -98
- cyclobutyl  147  -109